[1,5] hydrogen shift: 6 computed examples (gas phase, electronic energies; closed-shell steps only)

barrier, reaction energy in eV
O=C=C1N=CC(O)CS1 → O=CC1=NC=C(O)CS1: 2.66 ± 0.03, -0.57 ± 0.03
CC(C)C/N=C\C=O → CC(C)/C=N/C=C\O: 1.41 ± 0.02, -0.27 ± 0.02
C[C@@H]1CC(=O)[C@H]1N=C=CN → C[C@@H]1C=C([O-])[C@H]1/N=C/C=[NH2+]: 2.13 ± 0.09, +1.40 ± 0.09
CC#C/C(N=O)=C(/N)CC → CC=C=C(N=O)/C(N)=C/C: 2.34 ± 0.03, +0.62 ± 0.03
CC(=C=C(N)S)NN → CC(=C=C(N)[S-])[NH2+]N: 1.17 ± 0.02, +0.80 ± 0.02
C=C=NC#C/C=C(\Cl)SC → C#CN=C=C/C=C(\Cl)SC: 3.04 ± 0.03, +0.07 ± 0.03